Computed reactions and their energies (electronic energies, gas phase; relative to separate molecules; closed-shell steps only; ±0.9 kcal/mol)

# N#C/C=C/c1ccccc1.O=[O+][O-]
→ N#C[C@@H]1OOO[C@H]1c1ccccc1: ΔE = -46.7 kcal/mol  ([3+2] cycloaddition)
→ N#C/C=C/C1=C[C@@H]2OOO[C@@H]2C=C1: ΔE = -21.8 kcal/mol  ([3+2] cycloaddition)
→ N#C/C(=C/c1ccccc1)OOO: ΔE = -41.0 kcal/mol  (addition)


# N#C/C=C\C#N.NN
→ N#CC(C=C=N)NN: ΔE = 4.7 kcal/mol  (addition)
→ N#C/C=C\C(=N)NN: ΔE = -18.8 kcal/mol  (addition)